Lowest calculated barriers found (gas phase, no zero-point energy; from a machine-learned potential)

Reactant: N/C=C1/CC1C=O
Product: N=C[C@]12C[C@H]1[C@@H]2O
Barrier: 115 ± 2 kJ/mol
Reaction energy: +55 ± 2 kJ/mol

Reactant: N/C=C1/CC1C=O
Product: C=C(C=[NH2+])/C=C/[O-]
Barrier: 128 ± 2 kJ/mol
Reaction energy: +73 ± 9 kJ/mol

Reactant: N/C=C1/CC1C=O
Product: N/C=C/CC=C=O
Barrier: 247 ± 2 kJ/mol
Reaction energy: -54 ± 2 kJ/mol

Reactant: N/C=C1/CC1C=O
Product: NC=C=C/C=C\O
Barrier: 252 ± 2 kJ/mol
Reaction energy: +9 ± 2 kJ/mol